Computed reactions and their energies (gas phase, no zero-point energy; reactants and products apart; closed-shell steps only; from a machine-learned potential)

**C[C@@H](F)[C@](C)(Cl)CO**
  C/C(F)=C(/C)CO.Cl   ΔE = 19.6 ± 0.6 kcal/mol  (loss of hydrogen chloride)
  C/C(=C/O)C(C)F.Cl   ΔE = 15.8 ± 0.6 kcal/mol  (loss of hydrogen chloride)
  C=C(CO)C(C)F.Cl   ΔE = 22.2 ± 0.6 kcal/mol  (loss of hydrogen chloride)
  C=CC(C)(Cl)CO.F   ΔE = 16.2 ± 0.6 kcal/mol  (loss of hydrogen fluoride)
  C[C@H]1OC[C@@]1(C)Cl.F   ΔE = 22.6 ± 0.6 kcal/mol  (loss of hydrogen fluoride)
  C=O.C[C@H](Cl)[C@@H](C)F   ΔE = 20.8 ± 0.6 kcal/mol  (loss of formaldehyde)
  C[C@@H](F)C[C@@](C)(O)Cl   ΔE = -5.2 ± 0.6 kcal/mol

**C#CC1=C(C)CC=C1**
  C#CC1=CC=CC1C   ΔE = 1.8 ± 0.3 kcal/mol  ([1,5] hydrogen shift)
  C#CC1=CCC=C1C   ΔE = 0.1 ± 0.3 kcal/mol  ([1,5] hydrogen shift)
  C=C=C1C=CCC1=C   ΔE = 3.1 ± 0.3 kcal/mol  ([1,5] hydrogen shift)

**CC/N=C1\N=NCN1**
  CC/N=c1\[n-][nH]c[nH+]1   ΔE = 0.5 ± 0.6 kcal/mol  ([1,2] hydrogen shift)
  CCNC1=NCN=N1   ΔE = -11.1 ± 0.6 kcal/mol  ([1,3] hydrogen shift)
  CCNc1nnc[nH]1   ΔE = -23.7 ± 0.6 kcal/mol  ([1,5] hydrogen shift)

**C1=NCNN1.C=C=C=NC=S**
  C=C=C=N[C@@H](S)[C@H]1N=CNN1   ΔE = -24.6 ± 0.8 kcal/mol  (addition)
  CC#C/N=C\S.c1nc[nH]n1   ΔE = -50.1 ± 0.8 kcal/mol
  C=C=C(/N=C\S)C1=NCNN1   ΔE = -36.2 ± 0.8 kcal/mol  (addition)

**C=C([SiH3])C=O.NC#CC1=CC1**
  C=C([SiH3])C(O)C(=C=N)C1=CC1   ΔE = -22.9 ± 0.8 kcal/mol  (addition)
  CC([SiH3])(C=O)C(=C=N)C1=CC1   ΔE = -33.8 ± 0.8 kcal/mol  (addition)
  C=C(C=O)[SiH2]C(N)=C=C1CC1   ΔE = -49.5 ± 0.8 kcal/mol  (addition)
  C=C(C=O)[SiH2]C1CC1=C=CN   ΔE = -48.0 ± 0.8 kcal/mol  (addition)

**C=C(N)C/C(O)=C/O**
  C[C@@]1(N)CC(=O)[C@H]1O   ΔE = -0.9 ± 0.6 kcal/mol
  N=C1C[C@@H](O)[C@@H](O)C1   ΔE = -12.5 ± 0.6 kcal/mol
  C=C(N)C=C=CO.O   ΔE = 29.6 ± 0.6 kcal/mol  (loss of water)

**C=CC#CC(C)(C)CN**
  C=CC=C=C(C)C.C=N   ΔE = 21.9 ± 0.7 kcal/mol
  CC=C=C1C(N)C1(C)C   ΔE = 15.8 ± 0.6 kcal/mol
  C=CC#CC(C)C.C=N   ΔE = 23.9 ± 0.6 kcal/mol

**NC12CN1C=C(C=S)O2**
  [NH2+]=C1CN=C/C(=C/[S-])O1   ΔE = -8.4 ± 0.6 kcal/mol  (ring opening)
  N=C1CN1/C=C(\O)C=S   ΔE = 11.3 ± 0.6 kcal/mol

**C=C(C)C(C)(C)[C@@H]1N[C@H](C)O1**
  C=COC(N)C(C)(C)C(=C)C   ΔE = -4.5 ± 0.8 kcal/mol
  C[C@@H]1CC[C@H]2N[C@H](O2)C1(C)C   ΔE = -14.9 ± 0.8 kcal/mol

**CCCC(F)OC=O**
  CCCC=O.O=CF   ΔE = 17.1 ± 0.6 kcal/mol
  CC/C=C/F.O=CO   ΔE = 21.7 ± 0.6 kcal/mol  (loss of formic acid)
  CC/C=C/OC=O.F   ΔE = 19.0 ± 0.6 kcal/mol  (loss of hydrogen fluoride)
  CCCC(O)F.[C-]#[O+]   ΔE = 7.8 ± 0.6 kcal/mol  (loss of carbon monoxide)
  CCCCF.O=C=O   ΔE = -12.7 ± 0.6 kcal/mol  (loss of carbon dioxide)
  C[C@@H](C=O)C[C@H](O)F   ΔE = 6.8 ± 0.6 kcal/mol
  CCC(F)COC=O   ΔE = 4.8 ± 0.6 kcal/mol

**C=C(O)C(C)(CO)NC**
  CNC(C)(CO)C(C)=O   ΔE = -13.7 ± 0.6 kcal/mol  ([1,3] hydrogen shift)
  CN1[C@@](C)(O)[C@]1(C)CO   ΔE = 10.0 ± 0.6 kcal/mol
  C=C=O.CNC(C)CO   ΔE = 16.2 ± 0.6 kcal/mol  (loss of ketene)
  C=C(O)C(C)NC.C=O   ΔE = 19.5 ± 0.6 kcal/mol  (loss of formaldehyde)

**C/C(CF)=N\CO**
  C=O.CC(=N)CF   ΔE = 14.6 ± 0.5 kcal/mol  (loss of formaldehyde)
  C=NC(=C)CF.O   ΔE = 16.3 ± 0.5 kcal/mol  (loss of water)
  C/C(=C\F)NCO   ΔE = 2.8 ± 0.5 kcal/mol  ([1,3] hydrogen shift)